Calculated reaction energies (gas phase, electronic energies; relative to separate molecules; closed-shell steps only; ±0.8 kcal/mol)

**C=C(N)BOC.CC(N)/C=C/S**

| product | reaction energy (kcal/mol) |
|---|---|
| CO[BH-](C(C)=[NH2+])C(C=S)C(C)N | -5.9 |

**CC(S)CS.NN1CC1=O**

| product | reaction energy (kcal/mol) |
|---|---|
| CC(CS)SC(=O)N(C)N | -56.9 |